Loss of propene, calculated reaction energy and barrier (electronic energies, gas phase; products apart; closed-shell steps only; machine-learned potential, ±3 kJ/mol)

reaction energy, barrier in kJ/mol
C=C(C)C(O)(CC)CCl>>C=CC.CCC(=O)CCl  +66  387
C/C=C(/CCC)C(=O)OCC>>C=CC.CC=C=C(O)OCC  +281  366
C=CC[C@@]1(C=C)C[C@@H]1C>>C=CC.C=CC1=C(C)C1  +169  277
CC(C)N1CNOC1=S>>C=CC.SC1=NCNO1  +139  234
CC(C)=NC(C)C(C)C>>C/C=N/C(C)C.C=CC  +107  251
CC(C)=NC(C)C(C)C>>C/C=N\C(C)C.C=CC  +123  290